Isomers, calculated energies in kcal/mol (gas phase, electronic energies; best shapes found; ±0.6 kcal/mol)

CC(=O)CSC(=O)OC#N < N#COC(=O)SCCC=O < N#COC(=O)S/C=C\CO < N#COC(=O)SCC1CO1
0, 4, 19, 27

---

CN/C=C(\F)CCl < CNC/C(F)=C/Cl < CNC/C=C(\F)Cl < CN1CC1(F)CCl
0, 5, 7, 12

---

C=NCOC(=C)/C=C/C < C=[N+]1CC([O-])=CC(C)C1 < CC1C=C2CN(CO2)C1 < CC1C#CCN(CO)C1
0, 15, 20, 36

---

CO/C=C(\C)C=O < C/C=C(/C=O)OC < CCC(=C=O)OC < CO[C@@H]1C(=O)[C@@H]1C
0, 5, 19, 33

---

C[C@@H]1SCN(C)[C@@]1(C)N < CC(=S)C(C)(N)N(C)C < C=C(S)C(C)(N)N(C)C < CN(C)[C@@]1(N)C[C@]1(C)S
0, 16, 19, 26

---

C[C@@H]1C[C@@H](C)C(CO)=C1N < CCC(=N)C(CO)=C(C)C < C/C=C(\N)C(CO)=C(C)C < CC(C)[C@@]1(CO)C(=N)[C@@H]1C ≈ CC(C)[C@@]1(CO)C(=N)[C@H]1C
0, 16, 17, 36, 36